Easiest reactions found, calculated (gas phase, electronic energies; products apart; closed-shell steps only; from a machine-learned potential)

Start: FC(F)(F)c1ccc(COCOC[SiH3])cc1
* C=O.FC(F)(F)c1ccc(COC[SiH3])cc1, activation energy 297 ± 5 kJ/mol; reaction energy 71 ± 5 kJ/mol  (loss of formaldehyde)
* COCc1ccc(C(F)(F)F)cc1.O=C[SiH3], activation energy 328 ± 5 kJ/mol; reaction energy 78 ± 5 kJ/mol
* OC[SiH2]COCc1ccc(C(F)(F)F)cc1, activation energy 379 ± 10 kJ/mol; reaction energy -20 ± 5 kJ/mol